Computed reactant, transition state and product (gas phase, electronic energies; from a machine-learned potential, ±4 kJ/mol)

C=C/C=C(/O)[BH2-][SH+]/C(=C/F)CN → NCC12[SH+][BH2-]C1(O)C=CCC2F

25
reactant, positions in Å
B 0.797 -1.065 1.553
C 0.346 0.457 1.580
O -0.820 0.650 2.301
C 0.939 1.534 1.019
C 2.150 1.616 0.208
C 2.828 0.656 -0.438
H 1.969 -1.248 1.399
H 0.285 -1.747 2.397
H -0.982 1.598 2.368
H 0.474 2.501 1.209
H 2.533 2.625 0.107
H 3.721 0.910 -0.990
H 2.541 -0.384 -0.414
N -2.913 -1.148 -0.471
C -1.951 -0.089 -0.773
C -0.636 -0.699 -1.173
S 0.029 -1.945 -0.112
C 0.069 -0.378 -2.253
F -0.343 0.582 -3.086
H -3.353 -1.495 -1.313
H -3.639 -0.807 0.139
H -1.800 0.488 0.136
H -2.271 0.589 -1.564
H -1.200 -2.306 0.308
H 1.010 -0.820 -2.545

25
transition state, 109 kJ/mol above the reactant
B 0.898 -1.119 1.655
C 0.350 0.399 1.511
O -0.736 0.592 2.315
C 0.901 1.538 0.940
C 1.807 1.594 -0.122
C 2.190 0.479 -0.869
H 2.073 -1.255 1.464
H 0.502 -1.650 2.654
H -0.990 1.522 2.291
H 0.481 2.490 1.263
H 2.004 2.575 -0.535
H 2.835 0.652 -1.723
H 2.373 -0.454 -0.357
N -2.757 -1.135 -0.799
C -1.812 -0.036 -0.562
C -0.407 -0.534 -0.716
S 0.044 -2.036 0.128
C 0.510 -0.143 -1.688
F 0.117 0.901 -2.470
H -2.824 -1.347 -1.786
H -3.680 -0.878 -0.477
H -1.999 0.310 0.455
H -1.934 0.811 -1.241
H -1.211 -2.311 0.523
H 1.044 -0.891 -2.263

25
product, -114 kJ/mol relative to the reactant
B 0.803 -0.778 1.979
C 0.133 0.465 1.161
O -0.964 0.996 1.905
C 1.103 1.545 0.808
C 1.936 1.459 -0.229
C 1.879 0.267 -1.139
H 1.989 -0.904 1.861
H 0.311 -1.081 3.023
H -1.252 1.810 1.480
H 1.144 2.386 1.490
H 2.655 2.239 -0.430
H 2.351 0.464 -2.098
H 2.399 -0.586 -0.690
N -2.273 -1.175 -1.393
C -1.857 -0.248 -0.348
C -0.359 -0.350 -0.091
S 0.079 -2.059 0.502
C 0.435 -0.126 -1.381
F -0.180 0.910 -2.091
H -2.047 -0.800 -2.304
H -3.276 -1.295 -1.368
H -2.382 -0.485 0.574
H -2.069 0.799 -0.579
H -1.141 -2.367 0.957
H 0.362 -1.014 -2.009

Changing bonds at start, saddle and product (Å; atoms numbered as listed): C2–C16 3.14, 2.53, 1.57; C6–C18 3.46, 1.97, 1.51